Lowest calculated barriers found (electronic energies, gas phase; reactants and products apart; from a machine-learned potential, ±0.6 kcal/mol)

reaction, barrier, reaction energy (kcal/mol)
C=NOC(O)CPC -> C=[NH+][O-].CPCC=O | 23 | 24
C=NOC(O)CPC -> CN=O.CPCC=O | 52 | 26
C=NOC(O)CPC -> CN=O.CP/C=C/O | 62 | 34
C=NOC(O)CPC -> C=NO/C=C/PC.O | 70 | 19
Cl.NC(=O)c1ccc[nH]1 -> NC(O)(Cl)c1ccc[nH]1 | 15 | 10
Cl.NC(=O)c1ccc[nH]1 -> NC(=O)[C@H]1C=C[C@H](Cl)N1 | 31 | 9
C1=C[C@H]2S[C@H]2N1.C=CN(O)S -> ON(S)CC[C@@H]1C=N[C@@H]2S[C@H]12 | 48 | -25